Calculated relative energies of isomers, kcal/mol (electronic energies, gas phase; best shapes found; machine-learned potential, ±0.6 kcal/mol)

C#CNC(Br)C(C)=O < O=C1CC[C]NC1Br < C#C/N=C\C(C)(O)Br < C#CN/C(Br)=C(\C)O < C/C(=C\Br)OC=C=N < C/C([O-])=C/[NH+]=C=CBr < C#CN1[C@@H](Br)[C@]1(C)O < CC1(Br)C=[NH+][C-]=CO1
0, 2, 9, 11, 13, 17, 27, 29

COCN1CO[SiH2]C1CS < COCN(/C=C/S)CO[SiH3] < COCN(CC=S)CO[SiH3] < COC[NH+](/C=[C-]/S)CO[SiH3]
0, 15, 18, 74

CS1(=O)=[O+]CCC1 < CC1CS(C)(=O)=[O+]1 < C[CH+]CS(C)(=O)=O
0, 14, 33

C/C=C(\F)C1=C(N)COC1Cl < C/C(Cl)=C(\F)C1=C(N)COC1 ≈ CC(Cl)/C(F)=C1/COCC1=N
0, 9, 9